Calculated reactions, lowest barriers found (gas phase, electronic energies; products apart; ±0.5 kcal/mol)

# C[C@@]1(O)C[C@@H]1CC=O

| product | barrier (kcal/mol) | reaction energy (kcal/mol) | kind |
|---|---|---|---|
| C[C@@]12C[C@@H]1C[C@@H](O)O2 | 40 | -4 |  |
| C[C@@]1(O)C[C@@H]1/C=C/O | 72 | +10 | [1,3] hydrogen shift |
| CC(=O)CCCC=O | 72 | -20 |  |
| CC1=CC1CC=O.O | 84 | +39 | loss of water |